Lowest calculated barriers found (electronic energies, gas phase; relative to separate molecules; closed-shell steps only; from a machine-learned potential, ±4 kJ/mol)

reaction, reaction energy, barrier (kJ/mol)
CC(O)/C=C\F.O=C1NC1NO>>C[C@@H](O)C[C@@H](F)ON[C@H]1NC1=O,-97,224